Loss of hydrogen bromide: 10 computed examples (gas phase, no zero-point energy; products apart; closed-shell steps only; machine-learned potential, ±0.6 kcal/mol)

reaction energy in kcal/mol
- ClC1(Br)NCCS1 → Br.ClC1=NCCS1: 2.4
- BC[C@@]1(Br)C=C[C@H](C)C1 → B/C=C1\C=CC(C)C1.Br: 10.8
- CC(C=N)C(C)(C)Br → Br.C=C(C)C(C)C=N: 22.3
- CC1=NC2(Br)NC=C2C1 → Br.CC1=CC2=CNC2=N1: 40.3
- CCC(=S)C[C@@H](C)[C@@H](C)Br → Br.C=CC(C)CC(=S)CC: 24.1
- C[C@H](Br)C[C@@H](C)[C@@H](C)NO → Br.C=CC[C@@H](C)[C@@H](C)NO: 24.7
- C=CO[C@@H](Cl)[C@](C)(O)[C@@H](C)Br → Br.C=CO[C@@H](Cl)[C@](C)(O)C=C: 22.6
- NC#CCCBr → Br.C=CC#CN: 19.1
- C/C(Br)=C(\CO)N(C)C → Br.C=C=C(CO)N(C)C: 27.8
- N=C(F)[C@@H]1C[C@H]1Br → Br.N=C(F)C1=CC1: 45.5